Calculated reactions (gas phase, no zero-point energy; closed-shell steps only)

Reactions of CS(=O)C1C=CCC=C1
- CSOC1C=CC=CC1: activation energy 0.98 ± 0.03 eV  ([2,3] sigmatropic shift)
- C1=CCCC=C1.C=S=O: activation energy 1.69 ± 0.03 eV
- CSO.c1ccccc1: activation energy 1.79 ± 0.03 eV
- C[S+](O)[C-]1C=CCC=C1: activation energy 2.08 ± 0.03 eV  ([1,3] hydrogen shift)
- [CH2-][S+](O)C1C=CCC=C1: activation energy 2.20 ± 0.03 eV  ([1,3] hydrogen shift)
- CS(=O)C1=CC2CC2C1: activation energy 3.07 ± 0.03 eV
- C#C.C=C/C=C\S(C)=O: activation energy 4.02 ± 0.03 eV  (retro-[4+2] cycloaddition)
- C=C(/C=C\CC=O)SC: activation energy 4.54 ± 0.03 eV

Reactions of N#Cc1ccc(C2C=CCC=C2)cc1
- N#Cc1ccc(C2=C[C@@H]3C[C@@H]3C2)cc1: activation energy 2.76 ± 0.04 eV

Reactions of CC(C)[C@H]1C=C[C@@H](C=O)C=C1
- CC(C)[C@@H]1[C@H]2C=C(C=O)C[C@H]21: activation energy 2.39 ± 0.02 eV
- C=CC.O=CC1C=CC=CC1: activation energy 2.67 ± 0.02 eV  (loss of propene)
- CC(C)C1=C[C@@H]2[C@H](C=O)[C@@H]2C1: activation energy 2.71 ± 0.02 eV